Addition, calculated barrier (electronic energies, gas phase; relative to separate molecules; ±0.03 eV)

(barrier; eV)
N#CCC1=CC1.c1cc[nH]c1>>N=C(CC1=CC1)C1C=CN=C1  2.11
COCC1=CC1.NO>>COC[C-]1CC1[NH2+]O  1.45
FC1=CC1.Oc1ccccc1>>O=C1C=CC=C[C@@H]1[C@H]1C[C@@H]1F  1.20
FC(F)(F)OC1=CC1.c1cc[nH]c1>>FC(F)(F)O[C@@H]1C[C@H]1[C@@H]1C=CN=C1  1.78
CC(=O)CC1=CC1.c1cc[nH]c1>>CC(=O)/C=C1\C[C@@H]1[C@H]1C=CNC1  1.72
CS(=O)C1=CC1.O>>CS(=O)C1(O)CC1  1.72